Lowest calculated barriers found (gas phase, electronic energies; reactants and products apart; closed-shell steps only; machine-learned potential)

From O=C1CC12CCSS2
→ C=C([O-])C1=[S+]SCC1: Ea = 64 ± 2 kJ/mol; reaction energy +40 ± 9 kJ/mol
→ C=C1CCSS1.[C-]#[O+]: Ea = 151 ± 9 kJ/mol; reaction energy -91 ± 2 kJ/mol
→ C=C1SSCCC1=O: Ea = 245 ± 2 kJ/mol; reaction energy -112 ± 2 kJ/mol

From C=C(C#CC)N1CC1
→ C=C/N=C(\C)C#CC: Ea = 215 ± 9 kJ/mol; reaction energy -77 ± 2 kJ/mol
→ C1=NC1.C=C=C=CC: Ea = 268 ± 2 kJ/mol; reaction energy +168 ± 2 kJ/mol
→ C=C=C=C(C)N1CC1: Ea = 285 ± 2 kJ/mol; reaction energy +34 ± 2 kJ/mol

From CC1OCCCNO1
→ C=COCCCNO: Ea = 267 ± 2 kJ/mol; reaction energy +66 ± 2 kJ/mol
→ C=CCOC(C)ON: Ea = 304 ± 2 kJ/mol; reaction energy +66 ± 2 kJ/mol
→ C1CNOC1.CC=O: Ea = 310 ± 2 kJ/mol; reaction energy +55 ± 2 kJ/mol

From CBC(C)O.CC1(C)CC1Cl
→ C=C(C)C(C)Cl.CBC(C)O: Ea = 271 ± 4 kJ/mol; reaction energy -37 ± 3 kJ/mol

From C=C1CSSC1.CCCC#CS
→ CCCC(=C=S)CC1CSSC1: Ea = 86 ± 4 kJ/mol; reaction energy -159 ± 4 kJ/mol

From CCNC=O.FC1CC(=S)O1
→ CCN(C=O)C(=S)CC(O)F: Ea = 190 ± 3 kJ/mol; reaction energy -109 ± 3 kJ/mol
→ CCN(C=O)S[C@@H]1C[C@@H](F)O1: Ea = 299 ± 3 kJ/mol; reaction energy -6 ± 3 kJ/mol
→ CCN(C=O)CC(F)OC=S: Ea = 348 ± 4 kJ/mol; reaction energy -59 ± 3 kJ/mol

From C=C=NSCBr.CC(=N)N
→ C=C(N)NC(=C)NSCBr: Ea = 127 ± 3 kJ/mol; reaction energy -70 ± 3 kJ/mol

From C[SiH2]OCC(C)N
→ C[C@@H]1CO[Si@H](C)N1.[H][H]: Ea = 210 ± 2 kJ/mol; reaction energy -8 ± 2 kJ/mol
→ C=C(C)N.C[SiH2]O: Ea = 304 ± 2 kJ/mol; reaction energy +32 ± 2 kJ/mol
→ C[Si@@H]1C[C@@H](N)CO1.[H][H]: Ea = 312 ± 2 kJ/mol; reaction energy +58 ± 2 kJ/mol
→ CC1CN1.C[SiH2]O: Ea = 321 ± 2 kJ/mol; reaction energy +105 ± 2 kJ/mol
→ CCC(N)O[SiH2]C: Ea = 331 ± 2 kJ/mol; reaction energy -22 ± 2 kJ/mol
→ C.C[SiH2]OCC=N: Ea = 376 ± 9 kJ/mol; reaction energy +83 ± 2 kJ/mol
→ C[SiH2]OCCCN: Ea = 495 ± 2 kJ/mol; reaction energy +15 ± 2 kJ/mol

From CC(Br)C(F)=S.CC1(O)CN1O
→ C[C@@H](Br)[C@@](F)(S)ON1C[C@]1(C)O: Ea = 124 ± 4 kJ/mol; reaction energy -67 ± 4 kJ/mol
→ C[C@@H](Br)C(=S)ON1C[C@]1(C)O.F: Ea = 161 ± 4 kJ/mol; reaction energy -54 ± 4 kJ/mol

From C=CC1=NSC(F)CO1
→ C=CC1=NSC=CO1.F: Ea = 255 ± 3 kJ/mol; reaction energy +58 ± 3 kJ/mol
→ C=C[C-]1NSC(F)C=[O+]1: Ea = 283 ± 3 kJ/mol; reaction energy +213 ± 3 kJ/mol
→ C=C=C1NSC(F)CO1: Ea = 313 ± 3 kJ/mol; reaction energy +163 ± 3 kJ/mol
→ C=C=C=NSC(F)CO: Ea = 365 ± 3 kJ/mol; reaction energy +188 ± 3 kJ/mol
→ C=C/C=N/SC(F)C=O: Ea = 367 ± 9 kJ/mol; reaction energy +60 ± 3 kJ/mol
→ C=CC(=O)NSC(=C)F: Ea = 370 ± 9 kJ/mol; reaction energy +10 ± 3 kJ/mol

From N#CC(S)(CO)ON
→ N#CC(=S)CO.NO: Ea = 158 ± 2 kJ/mol; reaction energy +62 ± 2 kJ/mol
→ C=O.N=C=C(S)ON: Ea = 230 ± 2 kJ/mol; reaction energy +203 ± 2 kJ/mol
→ N=C=C(S)CO.N=O: Ea = 242 ± 2 kJ/mol; reaction energy +201 ± 2 kJ/mol
→ N=C1OCC1(S)ON: Ea = 331 ± 3 kJ/mol; reaction energy +44 ± 2 kJ/mol
→ CO.N#CC(=S)ON: Ea = 423 ± 2 kJ/mol; reaction energy +72 ± 2 kJ/mol

From B/C(C)=C(/C)F.F/C(S)=C1\CN1
→ B[C@@](C)([C@@H](C)F)[C@@]1(C(F)=S)CN1: Ea = 17 ± 4 kJ/mol; reaction energy -183 ± 4 kJ/mol
→ B[C@@H](C)[C@@](C)(F)[C@@](F)(S)C1=NC1: Ea = 114 ± 4 kJ/mol; reaction energy -108 ± 4 kJ/mol